Calculated reaction energies (gas phase, no zero-point energy; relative to separate molecules; machine-learned potential, ±3 kJ/mol)

reaction, reaction energy (kJ/mol)
BrC1CN=CS1.O=CON=S>>O=CON(S)[C@H]1N=C[C@H](Br)S1  -81
BrC1CN=CS1.O=CON=S>>O[C@H](ON=S)[C@@H]1N=C[C@H](Br)S1  -39
BrC1CN=CS1.O=CON=S>>S=NOCO[C@H]1N=C[C@@H](Br)S1  +5